Loss of ammonia, calculated (gas phase, electronic energies; products apart; closed-shell steps only; ±3 kJ/mol)

(barrier, reaction energy; kJ/mol)
C/C(O)=C/C(N)(F)F | CC(=O)C=C(F)F.N | 141 | +94
C=C1B(O)SCC1(N)O | C=C1B(O)SCC1=O.N | 156 | +19
CO/C=N/CC(C)(C)N | C=C(C)C/N=C/OC.N | 299 | +78
CC[C@@]1([C@@H](C)N)CS1 | C=CC1(CC)CS1.N | 315 | +69
C=CC(N)(CC)N1CC1 | C=C/C(=C\C)N1CC1.N | 327 | +48
CC(NN)C(C)(C)O | CC(=N)C(C)(C)O.N | 328 | -69